Calculated reaction energies (gas phase, no zero-point energy; relative to separate molecules; products in contact)

# C=CP1CC1=O.CC1CCN1S
  C[C@H]1CCN1S[C@@H](C)P1CC1=O   ΔE = -25 ± 1 kcal/mol  (addition)
  C=C[P-]CC=O.CC1CC[N+]1=S   ΔE = 0 ± 2 kcal/mol
  CC1CCN1SCCP1CC1=O   ΔE = -24 ± 1 kcal/mol  (addition)